Calculated reactions (electronic energies, gas phase; products apart)

COC(C)C/[C:1](C)=C(/C)[SH:2] → CO[C@H](C)C[C@@H:1](C)C(C)=[S:2] (rearrangement): broken S2–H3; formed C1–H3; Ea = 50.4 ± 0.7 kcal/mol, ΔE -1.1 ± 0.7 kcal/mol

COC(C)C/[C:1](C)=C(/C)[SH:2] → CO[C@H](C)C[C@H:1](C)C(C)=[S:2] (rearrangement): broken S2–H3; formed C1–H3; Ea = 52.4 ± 0.7 kcal/mol, ΔE -2.7 ± 0.7 kcal/mol

COC(C)C/C(C)=[C:1](/[CH3:2])[SH:3] → COC(C)CC(C)=[C:1]=[S:3].[CH4:2] (loss of methane): broken C1–C2, S3–H4; formed C2–H4; Ea = 100.4 ± 0.7 kcal/mol, ΔE +22.3 ± 0.7 kcal/mol

* * *

CC1(F)CNC=[C:1]=C1[NH2:2] → CC1(F)CNC=[CH:1]C1=[NH:2] ([1,3] hydrogen shift): broken N2–H3; formed C1–H3; Ea = 32.6 ± 0.6 kcal/mol, ΔE -41.5 ± 0.6 kcal/mol

NC1=C=CNC[C:2]1([CH3:1])[F:3] → NC1=C=CNC[C:2]1=[CH2:1].[FH:3] (loss of hydrogen fluoride): broken C1–H4, C2–F3; formed F3–H4; Ea = 60.7 ± 2.1 kcal/mol, ΔE +20.6 ± 0.6 kcal/mol

C[C:1]1(F)[CH2:2][NH:3]C=C=[C:4]1N → C[C:1](F)=[CH2:2].N[C:4]#CC=[NH:3] (retro-[4+2] cycloaddition): broken C1–C4, C2–N3; Ea = 60.8 ± 0.6 kcal/mol, ΔE +22.4 ± 0.6 kcal/mol

CC1(F)C[NH:1][CH:2]=[C:3]=C1N → CC1(F)C[N:1]2[CH2:2][C:3]2=C1N (rearrangement): broken N1–H4; formed N1–C3, C2–H4; Ea = 66.6 ± 0.7 kcal/mol, ΔE +14.3 ± 0.7 kcal/mol

C[C:1]1(F)CNC=C=[C:2]1[NH2:3] → C[CH:1](F)CNC=C=[C:2]=[NH:3] (rearrangement): broken C1–C2, N3–H4; formed C1–H4; Ea = 76.5 ± 0.6 kcal/mol, ΔE -0.6 ± 0.6 kcal/mol

* * *

C=C(N)C[SiH:1](C)[CH2:2][F:3] → C=C(N)C[Si:1](C)([CH3:2])[F:3] (rearrangement): broken Si1–H4, C2–F3; formed Si1–F3, C2–H4; Ea = 52.3 ± 0.6 kcal/mol, ΔE -65.0 ± 0.6 kcal/mol

C=C(N)[CH2:1][SiH:2](C)[CH2:3][F:4] → C=C(N)[CH2:1][CH2:3][SiH:2](C)[F:4] (rearrangement): broken C1–Si2, C3–F4; formed C1–C3, Si2–F4; Ea = 56.8 ± 0.6 kcal/mol, ΔE -50.3 ± 0.6 kcal/mol

C[SiH](CF)CC(=[CH2:1])[NH2:2] → C[SiH](CF)CC([CH3:1])=[NH:2] ([1,3] hydrogen shift): broken N2–H3; formed C1–H3; Ea = 62.6 ± 0.6 kcal/mol, ΔE -4.3 ± 0.6 kcal/mol

C=C(N)C[SiH:1](C)[CH2:2][F:3] → C=C(N)C[Si:1](C)=[CH2:2].[FH:3] (loss of hydrogen fluoride): broken Si1–H4, C2–F3; formed F3–H4; Ea = 76.1 ± 0.6 kcal/mol, ΔE +24.3 ± 0.6 kcal/mol